[3,3] sigmatropic shift, calculated (electronic energies, gas phase)

(barrier, reaction energy; kcal/mol)
C/C=C/SC=C=C(S)CC → C#C[C@](S)(CC)[C@H](C)C=S: 31 ± 1, 5 ± 1
C/C=C1\NC=C=C(C)C1F → C#C[C@]1(C)[C@H](C)C(=N)[C@H]1F: 45 ± 2, -3 ± 1
C#CC1N=CCC(=N)O1 → O=C1C/C=N\C=C=CN1: 39 ± 1, -11 ± 1
C=NCC/N=C(\F)CC → C=NCC(F)(CC)N=C: 36 ± 1, 6 ± 1
C=CC(C)(F)C(S)=C=O → C/C(F)=C\COC#CS: 55 ± 1, 39 ± 1
C=C(C)SC(C)C(=C)SSC → C/C=C(\CCC(C)=S)SSC: 29 ± 1, -6 ± 1